Calculated reaction path (gas phase, no zero-point energy; ±3 kJ/mol)

C=NC(=O)C1(C)N=CSN1O → C=N.CC12N=CSN1OC2=O

Start (Å)
C -2.65 -0.08 -1.42
N -1.39 -0.21 -1.37
C -0.71 0.75 -0.56
O -0.97 1.92 -0.59
C 0.34 0.13 0.35
C -0.33 -0.73 1.42
N 1.13 1.16 1.02
C 2.34 0.80 1.08
S 2.74 -0.73 0.30
N 1.22 -0.75 -0.48
O 1.41 -0.08 -1.75
H -3.18 0.69 -0.86
H -3.23 -0.76 -2.04
H -0.95 -1.49 0.95
H 0.43 -1.20 2.03
H -0.95 -0.09 2.05
H 3.10 1.37 1.61
H 0.84 -0.61 -2.33

Saddle point (Å), 150 kJ/mol above the start
C -2.28 -0.05 -2.04
N -1.19 -0.27 -1.40
C -0.69 0.70 -0.39
O -1.27 1.74 -0.27
C 0.35 0.10 0.54
C -0.30 -0.70 1.66
N 1.17 1.15 1.13
C 2.39 0.82 1.05
S 2.75 -0.69 0.22
N 1.14 -0.74 -0.39
O 1.08 0.03 -1.60
H -2.87 0.81 -1.74
H -2.55 -0.69 -2.86
H -0.96 -1.47 1.25
H 0.49 -1.19 2.23
H -0.85 -0.03 2.31
H 3.19 1.41 1.49
H -0.40 -0.86 -1.74

Product (Å), 15 kJ/mol from the start
C -2.55 -0.60 -2.07
N -1.77 -1.30 -1.36
C 0.01 1.01 -0.50
O -0.87 1.76 -0.75
C 0.61 0.33 0.72
C -0.24 -0.54 1.61
N 1.38 1.29 1.47
C 2.62 1.22 1.20
S 3.11 -0.02 0.04
N 1.49 -0.42 -0.28
O 0.94 0.50 -1.36
H -2.66 0.45 -1.85
H -3.12 -1.00 -2.91
H -0.82 -1.23 1.00
H 0.39 -1.08 2.30
H -0.92 0.10 2.17
H 3.36 1.87 1.66
H -1.75 -2.27 -1.68

Bond lengths, start to saddle to product (Å; atoms in order): N2–C3 1.43, 1.49, 3.04; O11–H18 0.96, 1.74, 3.87; N2–H18 2.46, 1.04, 1.02; C3–O11 2.57, 2.25, 1.37


CO[C@@]1(N)NCCN[C@@H]1C → CC1NCCNC1=N.CO (loss of methanol)

Start (Å)
C -0.38 2.33 -1.45
O 0.46 1.36 -0.88
C -0.14 0.50 0.10
N -0.57 1.22 1.27
N -1.28 -0.24 -0.38
C -0.91 -1.42 -1.15
C -0.29 -2.43 -0.17
N 0.45 -1.77 0.90
C 1.00 -0.50 0.44
C 1.97 0.07 1.45
H -1.12 1.90 -2.12
H 0.26 3.00 -2.03
H -0.89 2.92 -0.69
H 0.01 2.03 1.45
H -1.54 1.49 1.20
H -1.91 0.36 -0.90
H -1.81 -1.84 -1.61
H -0.21 -1.19 -1.95
H -1.07 -3.04 0.29
H 0.38 -3.10 -0.71
H -0.18 -1.56 1.67
H 1.53 -0.69 -0.49
H 2.34 1.04 1.13
H 1.50 0.17 2.43
H 2.82 -0.61 1.55

Saddle point (Å), 162 kJ/mol above the start
C 0.17 2.52 -1.59
O 0.96 1.90 -0.65
C -0.37 0.31 0.39
N -0.54 1.38 1.19
N -1.37 -0.22 -0.30
C -1.16 -1.46 -1.01
C -0.55 -2.50 -0.06
N 0.41 -1.91 0.87
C 0.86 -0.57 0.47
C 1.91 -0.05 1.43
H 0.32 2.11 -2.60
H 0.36 3.60 -1.66
H -0.92 2.43 -1.38
H 0.23 2.01 0.73
H -1.46 1.79 1.12
H -2.21 0.31 -0.43
H -2.11 -1.80 -1.41
H -0.49 -1.29 -1.85
H -1.35 -2.99 0.52
H -0.07 -3.27 -0.66
H 0.01 -1.86 1.80
H 1.29 -0.63 -0.53
H 2.24 0.93 1.10
H 1.50 0.03 2.44
H 2.75 -0.74 1.44

Product (Å), 2 kJ/mol from the start
C 1.33 3.99 -0.63
O 1.77 2.93 0.19
C -0.67 -0.04 0.05
N -0.52 1.21 0.26
N -1.87 -0.68 -0.15
C -1.85 -2.00 -0.76
C -0.99 -2.94 0.10
N 0.13 -2.25 0.73
C 0.51 -1.01 0.07
C 1.74 -0.41 0.73
H 2.20 4.58 -0.91
H 0.63 4.65 -0.11
H 0.85 3.63 -1.54
H 1.01 2.33 0.31
H -1.42 1.70 0.22
H -2.66 -0.09 -0.35
H -2.88 -2.37 -0.82
H -1.46 -1.96 -1.78
H -1.60 -3.40 0.88
H -0.62 -3.74 -0.54
H -0.11 -2.03 1.69
H 0.75 -1.26 -0.97
H 2.08 0.47 0.20
H 1.51 -0.12 1.75
H 2.52 -1.16 0.74

Changing bonds at start, saddle and product (Å; atoms numbered as listed): O2–C3 1.44, 2.31, 3.85; N4–H14 1.01, 1.09, 1.90; O2–H14 2.47, 1.56, 0.97


CC1(C)O[C@@H]2CC[C@H]1C2 → C=C(C)[C@H]1CC[C@@H](O)C1

Start (Å)
C 0.72 2.04 0.66
C 0.60 0.64 0.08
C 1.69 0.43 -0.95
O 0.79 -0.32 1.15
C -0.42 -1.09 1.23
C -0.49 -2.01 0.01
C -0.86 -1.02 -1.13
C -0.83 0.33 -0.40
C -1.50 -0.05 0.93
H 1.68 2.13 1.18
H -0.07 2.26 1.37
H 0.69 2.79 -0.13
H 1.52 1.07 -1.82
H 2.66 0.69 -0.52
H 1.74 -0.60 -1.28
H -0.44 -1.58 2.20
H 0.46 -2.51 -0.14
H -1.26 -2.78 0.14
H -1.87 -1.22 -1.50
H -0.19 -1.07 -1.97
H -1.28 1.16 -0.96
H -1.54 0.74 1.67
H -2.49 -0.49 0.79

Saddle point (Å), 271 kJ/mol above the start
C 0.81 2.12 0.65
C 0.61 0.88 -0.15
C 1.70 0.35 -0.88
O 0.83 -0.56 1.25
C -0.41 -1.21 1.12
C -0.53 -1.95 -0.22
C -0.93 -0.84 -1.23
C -0.82 0.44 -0.39
C -1.39 -0.05 0.95
H 1.81 2.12 1.09
H 0.08 2.24 1.45
H 0.74 2.98 -0.02
H 1.52 -0.20 -1.79
H 2.63 0.91 -0.84
H 1.58 -0.50 0.18
H -0.61 -1.85 1.99
H 0.42 -2.43 -0.47
H -1.29 -2.73 -0.17
H -1.96 -0.97 -1.54
H -0.32 -0.83 -2.13
H -1.37 1.29 -0.82
H -1.32 0.67 1.76
H -2.43 -0.37 0.84

Product (Å), 38 kJ/mol from the start
C 0.70 2.42 0.28
C 0.63 1.07 -0.37
C 1.73 0.50 -0.89
O 0.78 -1.31 1.73
C -0.51 -1.42 1.15
C -0.48 -2.00 -0.28
C -0.87 -0.84 -1.23
C -0.74 0.44 -0.40
C -1.19 -0.05 0.99
H 1.71 2.81 0.27
H 0.37 2.37 1.32
H 0.04 3.12 -0.23
H 1.70 -0.46 -1.38
H 2.68 1.00 -0.84
H 1.30 -0.73 1.16
H -1.06 -2.06 1.83
H 0.52 -2.38 -0.48
H -1.16 -2.84 -0.38
H -1.91 -0.95 -1.53
H -0.28 -0.82 -2.14
H -1.43 1.21 -0.76
H -0.94 0.62 1.81
H -2.27 -0.18 0.98

Changing bonds at start, saddle and product (Å; atoms numbered as listed): C2–O4 1.45, 2.02, 3.18; C3–H15 1.09, 1.36, 2.43; O4–H15 2.63, 1.31, 0.96